Calculated relative energies of isomers, kcal/mol (gas phase, no zero-point energy; best shapes found; ±0.6 kcal/mol)

| isomer | energy |
|---|---|
| CS[C@@H]1OCCOC[C@H]1C | 0.0 |
| C=CC(C)(OCCO)SC | 11.9 |
| CS[C@@]1(OCCO)C[C@H]1C | 16.4 |

---

| isomer | energy |
|---|---|
| O=C(CO)CC(O)F | 0.0 |
| O/C=C(/O)CC(O)F | 12.5 |
| OC/C(O)=C\C(O)F | 14.5 |

---

| isomer | energy |
|---|---|
| OC1=C(F)C2(BONC2)P1 | 0.0 |
| O=C=C(F)C1(P)BONC1 | 13.2 |
| O=C1B2ONC[C@@]2(P)[C@H]1F | 17.4 |
| C=NOBC(P)C(F)=C=O | 20.6 |
| BONCC(=P)C(F)=C=O | 38.1 |

---

| isomer | energy |
|---|---|
| Cn1nc(N)cc1CS | 0.0 |
| CC1(CS)C=C(N)N=N1 | 20.1 |
| Cn1[nH]c(=N)cc1CS | 22.8 |
| C[N+]1=C(CS)CC(=N)[N-]1 | 33.7 |
| C[NH+]1[N-]C(N)=C/C1=C/S | 44.5 |

---

| isomer | energy |
|---|---|
| O=N[C@@H]1[C]N[C@H](O)S1 | 0.0 |
| ON=C=C=NC(O)S | 1.6 |
| O=NC#CNC(O)S | 13.0 |

---

| isomer | energy |
|---|---|
| CC1(O)SCCOC1=O | 0.0 |
| CC1(O)OCCSC1=O | 2.6 |
| COC1=C(O)SCCO1 | 34.5 |

---

| isomer | energy |
|---|---|
| COC(=O)/C(N)=C(/C)O | 0.0 |
| COC(=O)C(N)C(C)=O | 1.7 |
| C=C(O)C(N)C(=O)OC | 12.2 |
| COC(=O)[C@@H]1N[C@]1(C)O | 18.9 |

---

| isomer | energy |
|---|---|
| C/N=C1\C=NCO1 | 0.0 |
| CC1=NOCN=C1 | 28.6 |
| CC1=CN=CON1 | 34.2 |
| C=C1C=NCON1 | 38.5 |
| CC1=NOC=[NH+][CH-]1 | 53.1 |
| C=N/C=C(/C)N=O | 54.5 |

---

| isomer | energy |
|---|---|
| CC1=CC=COC1(C)O | 0.0 |
| CC1=C(C)OC(O)C=C1 | 2.0 |
| CC1=C(O)OC(C)C=C1 | 3.4 |
| C/C(O)=C(C)/C=C\C=O | 11.1 |
| C=C(O)/C(C)=C\CC=O | 14.1 |
| C[C@@]12OCC=C[C@]1(C)O2 | 18.5 |

---

| isomer | energy |
|---|---|
| C[C@@H]1CNS[C@@](C)(Br)[C@H]1F | 0.0 |
| CC[C@@H]1NS[C@@](C)(Br)[C@H]1F | 6.3 |
| CC1(C)NS[C@@](C)(Br)[C@H]1F | 6.7 |
| C[C@H](C=N)[C@H](F)[C@@](C)(S)Br | 13.3 |